[4+2] cycloaddition, calculated (electronic energies, gas phase; relative to separate molecules; closed-shell steps only)

(barrier; kcal/mol)
- C#CC(=N)Br.NC1=CBCC1 → N[C@@]12C=C=C(Br)N[C@@H]1BCC2: 45.0 ± 0.8
- C=C1N/C1=C/C.N#CC(N)O → C[C@@H]1N=C([C@H](N)O)CC2=C1N2: 36.1 ± 0.8
- Cc1ccnc(=O)o1.O=C1N=CC=N1 → CC12C=CN(C(=O)O1)C1(N=CC=N1)O2: 25.4 ± 1.0
- C=C1N/C1=C/C.N#CC(N)O → C[C@@H]1N=C([C@@H](N)O)CC2=C1N2: 38.1 ± 0.8
- C1=NN=CNC1.NC1=C(Cl)CO1 → N[C@@]12OC[C@]1(Cl)[C@@H]1CN[C@H]2N=N1: 20.5 ± 0.8
- C/N=C(\C)C=O.OC(=S)N=S → C/N=C(\C)C1OSN=C(O)S1: -0.4 ± 2.1
- C=CC(Br)=C=O.N/C=C(/O)F → N[C@@H]1CC=C(Br)C(=O)[C@]1(O)F: 19.7 ± 0.8
- CC1=NNS1.N#C/C(Br)=C/O → C[C@@]12N=C=C(Br)[C@H](O)N1NS2: 42.5 ± 0.8
- C=C/C(C)=C\N.CN(O)C(=N)N → CC1=CCN[C@@](N)(N(C)O)[C@@H]1N: 46.8 ± 0.8
- Cc1ccnc(=O)o1.O=C1N=CC=N1 → C[C@@]12C=CN(C(=O)O1)[C@@H]1C=NC(=O)N12: 9.9 ± 1.1
- C=C(Cl)CN.CC1C=NC=N1 → C[C@@H]1[C@@H]2N=CN1C[C@]2(Cl)CN: 32.5 ± 0.8
- C=C(Cl)CN.CC1C=NC=N1 → C[C@@H]1[C@H]2C[C@](Cl)(CN)N1C=N2: 23.0 ± 0.8